Calculated start, saddle point and product (gas phase, no zero-point energy; from a machine-learned potential, ±0.02 eV)

N#CC(=S)O/N=C/N → N#CC(=O)S.N#CN

Reactant (Å):
N 2.57 1.58 -2.78
C 1.76 0.90 -2.32
C 0.77 0.01 -1.75
S 0.30 -1.35 -2.49
O 0.38 0.52 -0.58
N -0.66 -0.23 0.05
C -0.59 0.01 1.30
N -1.54 -0.45 2.15
H 0.21 0.62 1.73
H -1.28 -0.56 3.11
H -2.18 -1.13 1.79

Transition state (Å), 1.38 eV above it:
N 2.59 1.85 -2.09
C 1.76 1.07 -1.84
C 0.73 0.08 -1.53
S 1.22 -1.41 -0.93
O -0.47 0.43 -1.68
N -1.38 0.64 0.02
C -0.93 -0.24 0.77
N -1.27 -0.56 2.04
H -0.12 -0.92 0.30
H -0.61 -1.11 2.56
H -1.80 0.11 2.57

Product (Å), at -1.30 eV:
N 3.55 0.91 -3.67
C 2.60 0.69 -3.06
C 1.40 0.42 -2.25
S 1.70 -0.76 -0.99
O 0.36 0.99 -2.46
N -1.03 -0.80 1.08
C -1.67 -0.56 2.02
N -2.44 -0.38 3.10
H 0.47 -0.66 -0.44
H -1.93 -0.09 3.93
H -3.27 0.17 2.94

Bond lengths, start to saddle to product (Å; atoms in order): O5-N6 1.43, 1.94, 4.21; C7-H9 1.08, 1.16, 3.27; S4-H9 4.66, 1.89, 1.35